Easiest reactions found, calculated (gas phase, no zero-point energy; products apart; closed-shell steps only; ±0.02 eV)

Reactions of C[C@H]1OC[C@@]1(CS)[C@H](C)C=N
→ C=COC[C@@H](CS)[C@H](C)C=N: activation energy 4.06 eV, reaction energy -0.12 eV
Reactions of CO[C@H]1O[C@H]2CO[C@@H]1[C@@H]2C
→ CO[C@@H](O)[C@@H]1OC=C[C@H]1C: activation energy 3.19 eV, reaction energy -0.14 eV
→ CO[C@H]1O[C@H]2C[OH+][C-]1[C@@H]2C: activation energy 3.59 eV, reaction energy 2.92 eV
→ CO[C@@H](O)[C@@H]1OCC=C1C: activation energy 3.61 eV, reaction energy -0.09 eV
→ CO[C@]12C[C@H](C)[C@H](CO1)O2: activation energy 3.61 eV, reaction energy -0.55 eV
Reactions of N=C=C1CC=CC1O
→ N#CC1=CC=CC1.O: activation energy 1.95 eV, reaction energy -0.88 eV
→ N=C=C1C=CC=C1.O: activation energy 2.79 eV, reaction energy 0.02 eV
→ O[C@H]1C=CC[C@@]12C=N2: activation energy 2.85 eV, reaction energy 0.68 eV
→ N=C=CC/C=C\C=O: activation energy 2.85 eV, reaction energy 0.36 eV
→ N#C[C@]12CC[C@H]1[C@H]2O: activation energy 3.06 eV, reaction energy 0.08 eV